Lowest calculated barriers found (gas phase, electronic energies; products apart; closed-shell steps only; ±1 kcal/mol)

Reactant: O=[N+]([O-])OCc1ccc([N+](=O)[O-])cc1
Product: O=Cc1ccc([N+](=O)[O-])cc1.O=NO
Reaction energy: -21 kcal/mol
Barrier: 42 kcal/mol